Computed barriers and reaction energies (gas phase, no zero-point energy; reactants and products apart; closed-shell steps only; machine-learned potential, ±0.03 eV)

N/[N:2]=C1\[C@@H](O)CC(=[CH2:1])[C@@H:4](F)[O:3]1>>N[N:2]1C(=[O:3])C(O)C/C(=[CH:4]/F)[CH2:1]1
broken O3–C4; formed C1–N2
barrier 2.15 eV; reaction energy -0.75 eV

C=C1[C@@H](F)O/C(=N/N)[C@@H:2]([OH:3])[CH2:1]1>>C=C(C(F)O/C(=N/N)[CH:2]=[O:3])[CH3:1]
broken C1–C2, O3–H4; formed C1–H4
barrier 4.26 eV; reaction energy 0.27 eV

C=CNC(=O)/C=[N:1]/[C:2](C)(C)[NH2:3]>>C=CNC(=O)C=[NH:1].C[C:2](C)=[NH:3]
broken N1–C2, N3–H4; formed N1–H4
barrier 2.58 eV; reaction energy 0.73 eV

C1=C[CH:2]=C([SH:1])C1.CC1N[CH:3]=[CH:4]O1>>C[C@H]1N[C@@H:3]([C@@H:2]2C=CCC2=[S:1])[CH2:4]O1
broken S1–H5; formed C2–C3, H5–C4
barrier 0.75 eV; reaction energy -1.03 eV

C1=C[CH:2]=C([SH:1])C1.CC1N[CH:3]=[CH:4]O1>>C[C@H]1N[CH2:3][C@H:4]([C@@H:2]2C=CCC2=[S:1])O1
broken S1–H5; formed C2–C4, H5–C3
barrier 0.77 eV; reaction energy -1.11 eV

CC1N[CH:3]=[CH:4]O1.S[C:1]1=CC=[CH:2]C1>>C[C@H]1N[C@H:3]2[C@:1]3(S)C=C[C@@H:2](C3)[C@H:4]2O1
formed C1–C3, C2–C4
barrier 0.83 eV; reaction energy -1.40 eV

N#CC(/C=C1/OCC[CH2:2]1)=[O:1]>>N#C/C(=C/C1=[CH:2]CCO1)[OH:1]
broken C2–H3; formed O1–H3
barrier 1.33 eV; reaction energy 0.31 eV

N#[C:1][C:2](=O)/C=C1/OCC[CH2:3]1>>N#[CH:1].O=[C:2]=CC1=[CH:3]CCO1
broken C1–C2, C3–H4; formed C1–H4
barrier 2.70 eV; reaction energy 1.38 eV

O=C(/C=C1/OCC[CH2:3]1)[C:2]#[N:1]>>O=C1C=C2OCC[CH:3]2[C:2]1=[NH:1]
broken C3–H4; formed N1–H4, C2–C3
barrier 3.04 eV; reaction energy -0.10 eV

N#CC(/C=[C:2]1\CC[CH2:3]O1)=[O:1]>>N#C/C(=C/[C@:2]12CC[C@H:3]1O2)[OH:1]
broken C3–H4; formed O1–H4, C2–C3
barrier 3.50 eV; reaction energy 1.85 eV